Calculated reaction energies (gas phase, no zero-point energy; products apart; closed-shell steps only; from a machine-learned potential, ±0.03 eV)

reaction, reaction energy (eV)
C[C@@H](N)[C@H]1[C@H](O)ON1C>>C/N=C/C(C)N.O=CO  -1.75
C[C@@H](N)[C@H]1[C@H](O)ON1C>>C[C@@H](N)[C@@H](C=O)N(C)O  -0.27
C[C@@H](N)[C@H]1[C@H](O)ON1C>>CC(N)C1=CON1C.O  +1.02
C[C@@H](N)[C@H]1[C@H](O)ON1C>>C=C[C@H]1[C@H](O)ON1C.N  +0.82
C[C@@H](N)[C@H]1[C@H](O)ON1C>>CC(N)C([C]O)[NH+](C)[O-]  +2.62
C[C@@H](N)[C@H]1[C@H](O)ON1C>>CC(N)/C(=C\O)N(C)O  +0.10
CO/C(C)=C(/N)CCCO>>COC(C)C(=N)CCCO  -0.31
CO/C(C)=C(/N)CCCO>>C=O.CC/C(N)=C(/C)OC  +0.83
CO/C(C)=C(/N)CCCO>>CCCO.COC(C)=C=N  +1.42
C/C=C(\N)N=C1CC1>>C=C1CC(C)C(N)=N1  -2.16